Isomers by computed energy, eV (gas phase, electronic energies; best shapes found; from a machine-learned potential, ±0.02 eV)

C=C1COC(CCN)S1  0.00
C=C1COCC(CN)S1  0.04
C=C(S)CC(C=O)CN  0.09
CC(=S)CO/C=C/CN  0.63
C=C(S)CO/C=C/CN  0.78

---

C/C=C/C(=O)C#N  0.00
C/C=C\C(=O)C#N  0.16
CC=C=C(O)C#N  1.10
CC#CC(O)=C=N  2.25
CC=C=C([O-])C#[NH+]  3.25

---

C=CCC(C=O)SC  0.00
CSCC1C=CCO1  0.02
C=CCO/C=C\SC  0.84

---

C/C(Cl)=N/C(F)=C\N  0.00
C/C(Cl)=N/C(F)C=N  0.03
C=C(Cl)NC(F)C=N  0.35
C=C(Cl)N1[C@@H](N)[C@@H]1F  1.09